Hydrogen transfer between molecules, calculated (gas phase, no zero-point energy; relative to the pair in contact; products in contact)

(barrier, reaction energy; kcal/mol)
C=C/C=C/C(=C)C.[CH2-]C#N → CC#N.[CH-]=C(C)/C=C/C=C: 21.2 ± 0.7, 18.1 ± 0.7
C=C(C)c1ccc(C)cc1.[NH4+] → Cc1ccc([C+](C)C)cc1.N: 15.1 ± 0.8, 8.4 ± 0.8
C/C=C\c1cccs1.C=[NH2+] → C/C=C\C1=[S+]C=CC1.C=N: 14.9 ± 0.7, 11.8 ± 0.7
C=C/C=C\C=C.[OH3+] → C=CC/C=C\[CH2+].O: 3.4 ± 0.3, -6.0 ± 0.3
C=C/C=C/c1ccc(OC)cc1.[NH4+] → C/C=C\C=C1C=CC(=[O+]C)C=C1.N: 12.2 ± 1.0, -5.5 ± 0.9
C=C(C)Cc1ccccc1.[OH-] → C=C([CH2-])Cc1ccccc1.O: 11.1 ± 0.4, 4.3 ± 0.4